Isomers, calculated energies in kJ/mol (gas phase, no zero-point energy; best shapes found; from a machine-learned potential, ±4 kJ/mol)

CC(=O)NCC(N)(O)c1ccc(N)cc1  0
C[C@]1(O)NC[C@@](O)(c2ccc(N)cc2)N1  61
CC(=O)NCC(N)(O)C1=CCC(=N)C=C1  122